Calculated reactions, lowest barriers found (gas phase, electronic energies; products apart, ions in contact; closed-shell steps only; machine-learned potential, ±3 kJ/mol)

product, barrier, reaction energy (kJ/mol)

# CC(=O)C(=O)C#CCl
C=C=O.O=C=C=CCl	261	79
O=C=C1C(=O)CC1Cl	344	-97
# C[Si](C)(C)C(Cl)CCC[O-]
C[Si](C)(C)C1CCCO1.[Cl-]	17	-148
C[Si](C)(C)/C=C/CCO.[Cl-]	55	-129
C[Si](C)(C)[C@@H]1C[C@H]1CO.[Cl-]	172	-102
C1CO1.C=C[Si](C)(C)C.[Cl-]	179	21
C[Si](C)(C)C(Cl)C[CH-]CO	187	118